[1,5] shift of a group, calculated reaction energy (electronic energies, gas phase; closed-shell steps only; from a machine-learned potential, ±0.7 kcal/mol)

reaction energy in kcal/mol
CC1=C(C)C(O)=NC(O)CO1 → CC1=C(O)N=CCOC1(C)O: 9.7
CO/C(F)=C(/C)C=O → CO/C=C(/C)C(=O)F: -12.1
CC1C=C(O)N=C(P)OC1 → C[C@@H]1C[C@@H]1/C(O)=N\C(=O)P: -2.9
Cl/C(Br)=C1/C=CC1Br → ClC(Br)(Br)C1=CC=C1: 40.8
CC(F)/C(Cl)=C(/S)N=O → CO/N=C(S)\C(Cl)=C\F: 2.0
CC1=C(C)C(O)=NC(O)CO1 → CC(=O)/C(C)=C(/O)N1CC1O: 25.2
C=C(F)N(CC)CSC → CC/C(F)=[N+](/CC)C[S-]: 12.7
C=NNC(=C)/N=N/CCO → C=N/N=C(\CCO)NN=C: -8.8
CC1=CC=C(CN)C1 → C=C1C=CC(C)(N)C1: -0.5
C=C1N=C(O)CC1=O → C=C(O)/N=C1/CC1=O: 68.6
C=C=N/C(C)=C\C(C)N → C=C(C)/N=C(C)\C=C\N: -17.4
C=C(C)C(=C=C(F)C#N)OC → C=C(C)N=C=C(F)C#COC: 43.1